Calculated relative energies of isomers, kJ/mol (gas phase, electronic energies; best shapes found; from a machine-learned potential)

isomer,energy
C=CO/C(C)=[O+]/[Si](C)(C)C,0
CC(=O)/[O+]=C/C[Si](C)(C)C,77 ± 3
CC(=O)/[O+]=C(/C)[Si](C)(C)C,119 ± 3
CC(=O)[OH+]/C=C\[Si](C)(C)C,203 ± 3

isomer,energy
COC(=O)/N=[BH-]\[N+]#CCCl,0
CON1BN=C(CCl)C1=O,65 ± 3
COC12ON1BN/C2=C/Cl,144 ± 3
COC12ON1BN=C2CCl,218 ± 3

isomer,energy
B/C=C/C=O,0
O=CC1BC1,38 ± 1
BC=C=CO,94 ± 2
BC1C=CO1,118 ± 2

isomer,energy
C[C@H]1C[C@@H](Cl)[C@@H]1C(N)=O,0
C=CCC(Cl)CC(N)=O,2 ± 3
C[C@H]1C[C@@H](Cl)C=C(N)O1,26 ± 3
N=C1CC(Cl)CCCO1,31 ± 3
C=CCC(Cl)CC(=N)O,51 ± 3
C=CCC(Cl)/C=C(\N)O,92 ± 3

isomer,energy
CN(C)CC(=O)OO[N+](=O)[O-],0
C[N+](C)([O-])CC(=O)OON=O,67 ± 3
CN(C)CC(=O)O[N+](=O)O[O-],201 ± 3

isomer,energy
C[Si](C)(C)C1=C([O-])C=CC(=O)C1CC#N,0
C[Si](C)(C)C1=CC([O-])(CC#N)C=CC1=O,62 ± 4
C#C[N-]C1([Si](C)(C)C)CC(=O)C=CC1=O,219 ± 4

isomer,energy
CC(=O)/C(C)=C(\C)N,0
CC1=CCOC1(C)N,26 ± 2
C/C(N)=C(/C)CC=O,46 ± 2
C/C(=C/C=O)C(C)N,58 ± 2
CC(=N)/C(C)=C/CO,71 ± 2
C=C(N)/C(C)=C/CO,90 ± 2
C=C(N)/C(C)=C\CO,91 ± 2
C/C(N)=C(/C)C1CO1,134 ± 2

isomer,energy
C=C1CCC(F)/C1=C\N,0
C=C1CC[C@H](F)[C@@H]1C=N,14 ± 3
N[C@H]1CC2=C1[C@@H](F)CC2,104 ± 3
CC(=C=CN)C/C=C\F,152 ± 3
C=C=C(CN)C(F)C=C,170 ± 3

isomer,energy
N/[Si](=C\Cl)SSNC=O,0
Cl[C@H]1[C@@H]2NSS[Si@H]1NO2,98 ± 3
ON[Si@@H]1SSN=C[C@@H]1Cl,106 ± 3
Cl[C@H]1[C@@H]2NSS[Si-]1[NH2+]O2,158 ± 3

isomer,energy
CC/C=C/CCCl,0
CCC/C=C/CCl,3 ± 2
ClCCC1CCC1,21 ± 2